Calculated reactions, lowest barriers found (gas phase, electronic energies; products apart; from a machine-learned potential, ±0.6 kcal/mol)

CC1(N)CSC1=C=O

| product | barrier (kcal/mol) | reaction energy (kcal/mol) | kind |
|---|---|---|---|
| CC(=N)CSC=C=O | 37.9 | -7.4 |  |
| CC(=[NH2+])CSC#C[O-] | 38.1 | +22.8 | ring opening |
| C=S.CC(N)=C=C=O | 49.9 | +22.7 | retro-[2+2] cycloaddition |